Easiest reactions found, calculated (electronic energies, gas phase; products apart)

Start: COC1=C=NSOC1=S

| product | barrier (kJ/mol) | reaction energy (kJ/mol) |
|---|---|---|
| CO/C(C#N)=C(\[S-])[O+]=S | 38 ± 9 | -58 ± 9 |
| COC1(C#[N+][S-])SC1=O | 53 ± 3 | -127 ± 3 |
| Cc1nsoc(=S)c1=O | 166 ± 3 | -264 ± 3 |

Start: C=NC1(C(C)(O)CC)CC1

| product | barrier (kJ/mol) | reaction energy (kJ/mol) |
|---|---|---|
| CCC(C)(O)C1=NCCC1 | 195 ± 9 | -146 ± 3 |
| CCC1(C)OCNC12CC2 | 249 ± 3 | -35 ± 3 |
| C=NC1(C(=C)CC)CC1.O | 296 ± 3 | 64 ± 3 |
| C.C=NC1(C(=O)CC)CC1 | 346 ± 3 | 38 ± 3 |
| C=NC1(C(C)=O)CC1.CC | 346 ± 3 | 33 ± 3 |
| C=NC1CC1.CCC(C)=O | 361 ± 3 | 42 ± 3 |